Computed reactions and their energies (electronic energies, gas phase; reactants and products apart; closed-shell steps only; machine-learned potential, ±0.6 kcal/mol)

CBN1[C@@H](Br)[C@:2](N)([CH3:3])[NH:1]1 → CBN(C(Br)[C:2](N)=[CH2:3])[NH2:1] (rearrangement): broken N1-C2, C3-H4; formed N1-H4; ΔE = 0 kcal/mol

CBN1[C@@H](Br)[C@@:2](C)([NH2:3])[NH:1]1 → CBN1C(Br)[C:2](C)=[N:1]1.[NH3:3] (loss of ammonia): broken N1-H4, C2-N3; formed N3-H4; ΔE = +16 kcal/mol

C[C@]1(N)NN([BH:1]C)[C@H:2]1Br → CC1(N)N[N+]([BH2-:1]C)=[C:2]1Br ([1,3] hydrogen shift): broken C2-H3; formed B1-H3; ΔE = +36 kcal/mol

O=C(Cl)[C@:1]1(Cl)[O:2][C@@H:3]2C[C@H:4]12 → O=C(Cl)/[C:1](Cl)=[CH:4]\C[CH:3]=[O:2] (rearrangement): broken C1-O2, C3-C4; ΔE = -29 kcal/mol

C=C1CC[C:2]1(C#[CH:1])[O:3][NH2:4] → C=C1CC[C:2]1=C=[CH2:1].[O:3]=[NH:4] (fragmentation): broken C2-O3, N4-H5; formed C1-H5; ΔE = +22 kcal/mol

NO[C:2]1(C#[CH:1])CC[C:3]1=[CH2:4] → NO[C:2](=C=[CH2:1])CC[C:3]#[CH:4] (rearrangement): broken C2-C3, C4-H5; formed C1-H5; ΔE = +7 kcal/mol

C=C1CCC1(O[NH2:3])[C:2]#[CH:1] → C=C1CCC12O[NH:3][C:2]2=[CH2:1] (rearrangement): broken N3-H4; formed C1-H4, C2-N3; ΔE = -11 kcal/mol

CCNC(/C(C)=C\[CH3:1])=[N:2]/N → CCN/C(=C(\C)C=[CH2:1])[NH:2]N ([1,5] hydrogen shift): broken C1-H3; formed N2-H3; ΔE = +13 kcal/mol

C/C=C(C)\C(=[N:1]/N)[NH:2][CH2:3][CH3:4] → C/C=C(/C)C([NH:1]N)=[NH:2].[CH2:3]=[CH2:4] (loss of ethylene): broken N2-C3, C4-H5; formed N1-H5; ΔE = +22 kcal/mol

C/C=C(C)\C(NCC)=[N:1]/[NH2:2] → C/C=C(C)\C(=[NH+]\CC)[NH:1][NH-:2] ([1,2] hydrogen shift): broken N2-H3; formed N1-H3; ΔE = +26 kcal/mol

C=[C:1]1C(C)(C)[C:3](C)=C[O:2]1 → C=[C:1]1C(C)(C)[C:3]1(C)C=[O:2] ([1,3] shift of a group): broken C1-O2; formed C1-C3; ΔE = +22 kcal/mol

C=[C:1]1[O:2]C=C(C)[C:3]1(C)[CH3:4] → C=[C:1](/[C:3](C)=C(/C)C=[O:2])[CH3:4] (rearrangement): broken C1-O2, C3-C4; formed C1-C4; ΔE = +3 kcal/mol

C=C1O[CH:1]=[C:2](C)C1(C)[CH3:3] → C=C1O[CH2:1][C@@:2]2(C)[C@]1(C)[CH2:3]2 (rearrangement): broken C3-H4; formed C1-H4, C2-C3; ΔE = +7 kcal/mol

CN1CNO[CH2:1]1.C[C@H]1[C@H]2[C@@H:2]1[O:3]2 → CN1CNO[C:1]1.C[C@H]1[C@H]([OH:3])[CH2:2]1 (exchange): broken C1-H4, C1-H5, C2-O3; formed H4-O3, H5-C2; ΔE = -33 kcal/mol